Computed barriers for different R in [R]c1cc(C(F)F)n[nH]1 ([1,5] hydrogen shift) (gas phase, no zero-point energy; lowest routes found; from a machine-learned potential, ±0.7 kcal/mol)

R = trifluoromethyl: FC(F)c1cc(C(F)(F)F)[nH]n1 → FC(F)c1cc(C(F)(F)F)n[nH]1

| R | barrier (kcal/mol) | reaction energy (kcal/mol) |
|---|---|---|
| oxiranyl | 52.8 | +2.1 |
| trifluoromethyl | 52.9 | +0.5 |
| chloromethyl | 52.1 | +1.2 |
| H | 52.5 | +2.0 |
| methyl | 51.8 | +2.0 |